Isomers, calculated energies in kJ/mol (gas phase, electronic energies; best shapes found; machine-learned potential, ±2 kJ/mol)

isomer,energy
CC=C=NB(N)CC,0
CC#CN(N)BCC,295
CCBN1[C-]=C(C)[NH2+]1,506